Calculated reaction energies (gas phase, electronic energies; ±0.8 kcal/mol)

# C/C(O)=C(/CC(C)F)NCS

| product | reaction energy (kcal/mol) | kind |
|---|---|---|
| C/C(O)=C(/CC(C)F)[NH2+]C[S-] | +21 | [1,3] hydrogen shift |
| C[C@H](F)C/C(=[NH+]\C[S-])[C@@H](C)O | +19 | [1,5] hydrogen shift |
| CC(=O)[C@@H](C[C@@H](C)F)NCS | -8 | [1,3] hydrogen shift |